Calculated reactions, lowest barriers found (gas phase, no zero-point energy; reactants and products apart)

CCC(N)=C=CPOC
  C=O.CC/C(N)=C\C=P   barrier 42 ± 1 kcal/mol, energy change +7 ± 1 kcal/mol
  CC/C([NH3+])=[C-]/C=P/OC   barrier 52 ± 1 kcal/mol, energy change +44 ± 1 kcal/mol
  CCC(N)C1=CP1OC   barrier 54 ± 2 kcal/mol, energy change -5 ± 1 kcal/mol
  CCC(=N)/C=C\POC   barrier 56 ± 1 kcal/mol, energy change -18 ± 1 kcal/mol
  C=C.COPCC#CN   barrier 63 ± 1 kcal/mol, energy change +33 ± 1 kcal/mol
  CC.COPC=C=C=N   barrier 116 ± 1 kcal/mol, energy change +30 ± 1 kcal/mol


C=C=C(OCO)/C(C)=C(/C)N
  C=CC(=O)/C(C)=C(/C)N.C=O   barrier 26 ± 1 kcal/mol, energy change -17 ± 1 kcal/mol


N=CC(=N)N=O.NN/C=C(\N)O
  N=CC(=N)NOC(NN)C(=N)O   barrier 0 ± 1 kcal/mol, energy change -44 ± 1 kcal/mol
  N=C(N=O)[C@H](N)[C@H](NN)C(N)=O   barrier 7 ± 2 kcal/mol, energy change -50 ± 2 kcal/mol
  N=C(N=O)[C@H](N)[C@H](NN)C(=N)O   barrier 15 ± 1 kcal/mol, energy change -36 ± 1 kcal/mol


O=CC(=S)C1(CO)CNC1
  C=[NH+]C/C(CO)=C(/[S-])C=O   barrier 31 ± 1 kcal/mol, energy change +9 ± 1 kcal/mol
  C=O.O=CC(S)=C1CNC1   barrier 35 ± 1 kcal/mol, energy change +21 ± 1 kcal/mol
  OC1OCC2(CNC2)C1=S   barrier 40 ± 1 kcal/mol, energy change -7 ± 1 kcal/mol
  O=CC1(S)OCC12CNC2   barrier 44 ± 1 kcal/mol, energy change +12 ± 1 kcal/mol